Lowest calculated barriers found (gas phase, electronic energies; products apart; closed-shell steps only; machine-learned potential)

CN1C[C@H]2CCN[C@@H]1[C@H]2Br

| product | barrier (eV) | reaction energy (eV) | kind |
|---|---|---|---|
| CNC[C@H]1CCN=C[C@H]1Br | 2.51 ± 0.03 | 0.32 ± 0.03 |  |
| CN1C[C@H]2CC[NH2+][C@@H]1[C-]2Br | 2.91 ± 0.03 | 2.57 ± 0.03 | hydrogen shift |
| CN1C=NCCC(CBr)C1 | 3.17 ± 0.03 | 0.28 ± 0.03 |  |
| C=C[C@@H]1CN(C)[C@H](N)[C@H]1Br | 3.53 ± 0.03 | 0.47 ± 0.03 |  |

---

C[SiH](C)C(=O)CN

| product | barrier (eV) | reaction energy (eV) | kind |
|---|---|---|---|
| C[SiH](C)NCC=O | 2.16 ± 0.02 | -0.71 ± 0.02 |  |
| C[Si]1(C)NCC1=O.[H][H] | 2.61 ± 0.02 | 0.62 ± 0.02 | loss of hydrogen |
| C[SiH](C)/C(O)=C\N | 2.80 ± 0.02 | 0.21 ± 0.02 | [1,3] hydrogen shift |
| C[Si](C)=C(O)CN | 2.82 ± 0.02 | 1.21 ± 0.02 | [1,3] hydrogen shift |
| C.C[SiH]1NCC1=O | 3.01 ± 0.02 | 0.43 ± 0.02 | loss of methane |

---

COC1=CCSN1

| product | barrier (eV) | reaction energy (eV) | kind |
|---|---|---|---|
| C=C/C(=[NH+]\[S-])OC | 1.22 ± 0.02 | 0.51 ± 0.02 | ring opening |
| COC(=N)C1CS1 | 2.00 ± 0.09 | -0.51 ± 0.02 | [1,3] shift of a group |
| COc1ccsn1.[H][H] | 2.71 ± 0.02 | -0.06 ± 0.02 | loss of hydrogen |
| C[OH+]C1=CCS[N-]1 | 3.06 ± 0.02 | 2.78 ± 0.02 | [1,3] hydrogen shift |

---

OC/N=C1\C=CC1C#CF

| product | barrier (eV) | reaction energy (eV) | kind |
|---|---|---|---|
| OCN=C=C/C=C/C#CF | 1.35 ± 0.03 | -0.19 ± 0.03 | ring opening |
| C=O.N=C1C=CC1C#CF | 2.04 ± 0.03 | 0.71 ± 0.03 | loss of formaldehyde |
| OCNC1=CC=C1C#CF | 3.55 ± 0.03 | 1.18 ± 0.03 | [1,5] hydrogen shift |

---

C=CC(=C=O)NCC

| product | barrier (eV) | reaction energy (eV) | kind |
|---|---|---|---|
| CCNC1=CCC1=O | 1.00 ± 0.02 | -0.45 ± 0.02 | ring closure (ring of 4) |
| C=C.C=CC(=N)C=O | 2.43 ± 0.03 | 0.56 ± 0.03 | loss of ethylene |

---

O=C1CC[C@@H]2O[C@H]1O2

| product | barrier (eV) | reaction energy (eV) | kind |
|---|---|---|---|
| O=CCCC(=O)C=O | 1.54 ± 0.02 | -0.58 ± 0.02 |  |
| OC1=CC[C@@H]2O[C@H]1O2 | 3.25 ± 0.01 | 0.58 ± 0.01 | [1,3] hydrogen shift |

---

CCB1OCCSSC1=O

| product | barrier (eV) | reaction energy (eV) | kind |
|---|---|---|---|
| CCB1OCCSS1.[C-]#[O+] | 0.69 ± 0.03 | -0.25 ± 0.03 | loss of carbon monoxide |
| CCB1OCCS1.O=C=S | 1.88 ± 0.09 | -0.96 ± 0.03 |  |
| CCC(=O)B1OCCSS1 | 2.15 ± 0.03 | -0.23 ± 0.03 |  |
| C=CO[B-](C#[O+])(CC)SS | 2.68 ± 0.03 | 0.94 ± 0.03 |  |
| CCB1OCC(SS)C1=O | 3.10 ± 0.03 | 0.58 ± 0.03 |  |
| C=CSSC(=O)B(O)CC | 3.26 ± 0.03 | 0.45 ± 0.03 |  |

---

CN(C)[C@H](Br)[C@H]1C=N1

| product | barrier (eV) | reaction energy (eV) | kind |
|---|---|---|---|
| CN(C)[C@H]1N=C[C@@H]1Br | 0.78 ± 0.02 | -0.42 ± 0.02 |  |
| CN(C)/C(Br)=C\C=N | 2.33 ± 0.09 | -0.95 ± 0.02 |  |